Calculated relative energies of isomers, kJ/mol (gas phase, no zero-point energy; best shapes found; ±3 kJ/mol)

C=CC/C(C)=C(\C)C#N < CC1(C)C=CC1(C)C#N < C[C@@]1(C#N)C[C@H]2C[C@]21C < C=C1CC1CC(C)=C=N
0, 35, 49, 199